Ring closure (ring of 6), calculated (electronic energies, gas phase; from a machine-learned potential, ±3 kJ/mol)

barrier in kJ/mol
C=NC(=O)/C(=N\C)C(=N)S → C/N=C1\C([O-])=NC[NH+]=C1S: 84
NC(N)C(=O)C(F)=C=C=S → NC1[NH2+]C([S-])=C=C(F)C1=O: 103
C#CCOP(=O)([O-])O → O=P1(O)OC=[C-]CO1: 108
CC#CCOP(=O)([O-])O → CC1=[C-]COP(=O)(O)O1: 112
C=C(C)/N=C(/C)C(=C)C → CC1=NC(C)=C(C)CC1: 119